Computed reactions, easiest found (gas phase, no zero-point energy; products apart)

From CSC(O)(P)C(C)C

| product | reaction energy (kcal/mol) | barrier (kcal/mol) | kind |
|---|---|---|---|
| CC(C)C(=O)P.CS | 10 ± 1 | 46 ± 1 | loss of methanethiol |
| CSC(=P)C(C)C.O | 6 ± 1 | 50 ± 1 | loss of water |
| CSC(=O)C(C)C.P | 0 ± 1 | 61 ± 2 |  |
| CSC(P)=C(C)C.O | 10 ± 1 | 68 ± 1 | loss of water |
| CCC.CSC(=O)P | 3 ± 1 | 86 ± 1 |  |